Loss of hydrogen chloride: 12 computed examples (gas phase, no zero-point energy; products apart; closed-shell steps only; ±0.6 kcal/mol)

barrier, reaction energy in kcal/mol
CC(Cl)C(=O)CN>>C=CC(=O)CN.Cl  57.5  +17.9
C=C(Cl)C(F)NC>>C=C=C(F)NC.Cl  84.7  +35.1
NC1(N)CC1Cl>>C=CC(=N)N.Cl  24.8  -6.4
CCC(C)(Cl)C(=O)Cl>>C=C(CC)C(=O)Cl.Cl  57.7  +15.4
CCC1=CC(Cl)O1>>C/C=C1/C=CO1.Cl  55.9  +20.7
C=C1CCCCC1Cl>>C=C1C=CCCC1.Cl  52.5  +15.4
C[C@@H](F)[C@@]1(Cl)C=NN1>>CC(F)C1=CN=N1.Cl  55.9  +50.9
N#CC1(Cl)BC1>>Cl.N#CC1=CB1  55.0  -2.4
CCC[C@@](C)(Cl)[C@H](C)O>>CCC/C(C)=C(/C)O.Cl  52.0  +17.8
CCC(=O)CC(N)(Cl)OC>>CCC(=O)CC(=N)OC.Cl  14.2  +8.8
CN/C(CCl)=C(/C)O>>C=C(O)C(=C)NC.Cl  37.3  +17.1
C[C@@H]([C@H](O)Cl)[C@H]1SN1N>>C[C@@H](C=O)[C@H]1SN1N.Cl  38.5  +14.7